Calculated relative energies of isomers, kcal/mol (gas phase, electronic energies; best shapes found)

isomer,energy
C=C1C[SiH]1C(C)=C=O,0.0
C=C(C)OC1=[Si]=C1C,6.2 ± 0.6
C=C1C[SiH]2C(C)=C2O1,37.1 ± 0.6

isomer,energy
C[C@H]1COC[C@@H]1C=N,0.0
CC1COC/C1=C\N,1.2 ± 0.6
C=C(CN)C(C)C=O,2.8 ± 0.6
C[C@H]1C[C@@]1(C=N)CO,8.9 ± 0.6

isomer,energy
BNN1CCC1N,0.0
C=N[NH2+][BH2-]C(=C)N,16.2 ± 0.5
NC12[BH2-][NH2+]N1CC2,23.1 ± 0.5

isomer,energy
N=C(CN)NCO[SiH3],0.0
NCO/N=C(\[SiH3])CN,59.2 ± 0.6
NCO/N=C(/[SiH3])CN,59.7 ± 0.6
NCC1([SiH3])NCON1,63.1 ± 0.6
C=NC([SiH3])(CN)NO,72.4 ± 0.6
C=[NH+]C([SiH3])(CN)N[O-],113.7 ± 2.1

isomer,energy
C=C1C(C)=CC1CC,0.0
C=C=C(C)/C=C/CC,4.0 ± 0.3
CC1=C[C@H]2CC[C@@]12C,5.3 ± 0.3
CCC1=CC(C)=C1C,30.2 ± 0.3

isomer,energy
Brc1c[nH]cn1,0.0
BrC1=NC=NC1,13.9 ± 0.4
BrC1C=NC=N1,17.6 ± 0.4
[C-]#[N+]CC(=N)Br,34.2 ± 0.4